C#CC(C)=O with 10 partners: lowest computed barriers found (gas phase, no zero-point energy; relative to separate molecules; ±0.6 kcal/mol)

| partner | products | barrier (kcal/mol) | reaction energy (kcal/mol) |
|---|---|---|---|
| formonitrile oxide | CC(=O)c1cnoc1 | 10 | -83 |
| dimethylamine | CC([O-])=C=C[NH+](C)C | 14 | 10 |
| hydroxyborane | C=C(BO)C(C)=O | 15 | -52 |
| hydrogen bromide | CC(O)=C=CBr | 16 | -11 |
| cyclopentadiene | CC(=O)C1=C[C@H]2C=C[C@@H]1C2 | 17 | -39 |
| 1,3-butadiene | CC(=O)C1=CCC=CC1 | 18 | -65 |
| boron trifluoride | C#CC(C)(F)OB(F)F | 19 | -1 |
| N,N-dimethylvinylamine | CC([O-])=C=CCC=[N+](C)C | 19 | 10 |
| aniline | CC(=O)/C=C/C1C=CC=CC1=N | 40 | -13 |
| trimethylamine | C=C(CN(C)C)C(C)=O | 43 | -42 |